Calculated reactions (gas phase, no zero-point energy; ±0.02 eV)

NC#CC1=C[CH:1](N)[O:2]1>>NC#CC(/C=[CH:1]/N)=[O:2]
broken C1–O2
barrier 0.36 eV